Computed reactions and their energies (gas phase, electronic energies; products apart; ±0.03 eV)

# C=CC(CN)C(=O)OC

| product | reaction energy (eV) |
|---|---|
| C/C=C/C(=O)OC.C=N | 0.78 |
| COC(=O)[C@H]1CN[C@@H]1C | 0.23 |
| C=C/C(CN)=C(/O)OC | 0.69 |